Calculated start, saddle point and product (electronic energies, gas phase; from a machine-learned potential, ±3 kJ/mol)

C=C(C)C/C(Br)=N\CS → C=C(C)C/C(Br)=[NH+]\C[S-] ([1,3] hydrogen shift)

Reactant (Å):
C 1.48 -0.40 2.36
C 0.67 0.04 1.39
C -0.44 1.00 1.64
C 0.85 -0.42 -0.03
C -0.36 -1.17 -0.54
Br -0.51 -2.92 0.22
N -1.25 -0.84 -1.36
C -1.21 0.48 -1.97
S -0.09 0.55 -3.40
H 2.27 -1.11 2.16
H 1.35 -0.07 3.38
H -0.31 1.92 1.06
H -0.50 1.28 2.69
H -1.41 0.58 1.35
H 1.02 0.44 -0.69
H 1.71 -1.07 -0.12
H -2.21 0.72 -2.30
H -0.86 1.26 -1.30
H -0.69 -0.43 -4.08

Transition state (Å), 146 kJ/mol above it:
C 0.83 -0.65 2.57
C 0.40 -0.04 1.47
C -0.71 0.97 1.47
C 1.02 -0.34 0.13
C 0.06 -1.06 -0.76
Br -0.04 -2.92 -0.54
N -0.73 -0.55 -1.63
C -0.65 0.83 -2.19
S -0.58 0.29 -3.91
H 1.63 -1.38 2.54
H 0.39 -0.44 3.54
H -0.36 1.93 1.08
H -1.09 1.13 2.48
H -1.54 0.64 0.84
H 1.32 0.59 -0.36
H 1.91 -0.96 0.26
H -1.57 1.35 -1.92
H 0.21 1.38 -1.84
H -0.97 -0.96 -2.75

Product (Å), at 109 kJ/mol:
C 1.01 -0.62 2.46
C 0.51 -0.00 1.38
C -0.54 1.06 1.45
C 1.01 -0.37 0.00
C -0.02 -1.12 -0.76
Br -0.06 -2.98 -0.56
N -0.87 -0.60 -1.58
C -0.85 0.79 -2.14
S -0.22 0.56 -3.78
H 1.77 -1.38 2.38
H 0.66 -0.36 3.45
H -0.17 2.00 1.04
H -0.86 1.22 2.48
H -1.42 0.78 0.87
H 1.28 0.52 -0.57
H 1.90 -1.00 0.08
H -1.89 1.13 -2.10
H -0.25 1.41 -1.48
H -1.44 -1.22 -2.14

Changing bonds at start, saddle and product (Å; atoms numbered as listed): S9–H19 1.34, 1.76, 2.71; N7–H19 2.81, 1.22, 1.02